Calculated reactions, lowest barriers found (gas phase, no zero-point energy; relative to separate molecules; ±0.8 kcal/mol)

C1=C2CN=C2C1.C1=N[C@@H]2O[C@@H]2C1

| product | barrier (kcal/mol) | reaction energy (kcal/mol) |
|---|---|---|
| C1=CN([C@H]2CC3=NC[C@@H]32)[C@@H]2O[C@H]12 | 26 | -45 |